Lowest calculated barriers found (gas phase, electronic energies; reactants and products apart; closed-shell steps only)

Reactions of C=CC(=C)OC.OCC(F)(F)F

| product | barrier (kJ/mol) | reaction energy (kJ/mol) | kind |
|---|---|---|---|
| C=C(CCOCC(F)(F)F)OC | 227 ± 4 | -53 ± 4 | addition |
| C/C=C(\CC(O)C(F)(F)F)OC | 236 ± 9 | -92 ± 4 | addition |
| C=CC(COCC(F)(F)F)OC | 274 ± 4 | -24 ± 4 | addition |

Reactions of C=C/C=C/OC.OCO

| product | barrier (kJ/mol) | reaction energy (kJ/mol) | kind |
|---|---|---|---|
| COC/C=C\CC(O)O | 240 ± 9 | -78 ± 2 | addition |

Reactions of C=CC=C.CC(C)CO

| product | barrier (kJ/mol) | reaction energy (kJ/mol) | kind |
|---|---|---|---|
| C=CC(C)OCC(C)C | 217 ± 2 | -65 ± 2 | addition |
| C=C[C@H](C)[C@@H](O)C(C)C | 218 ± 8 | -94 ± 2 | addition |
| C=CCCOCC(C)C | 234 ± 2 | -53 ± 2 | addition |
| C=CCCC(C)(C)CO | 354 ± 2 | -86 ± 2 | addition |
| C=CC(C)C(C)(C)CO | 380 ± 2 | -84 ± 2 | addition |

Reactions of CC1=C[C@]2(C)C[C@@H]2NN1

| product | barrier (kJ/mol) | reaction energy (kJ/mol) | kind |
|---|---|---|---|
| CC(=N)/C=C(/C)CC=N | 112 ± 3 | -103 ± 3 |  |
| CC(=N)/C=C(\C)CC=N | 158 ± 3 | -90 ± 3 |  |
| CC1=[NH+][N-][C@H]2C[C@@]2(C)C1 | 194 ± 3 | +38 ± 3 | hydrogen shift |
| CC1=CC(C)NNC=C1 | 215 ± 3 | -42 ± 3 |  |
| CC1=CC(C)(C)C=[NH+][N-]1 | 218 ± 3 | -32 ± 3 |  |
| C=C1C=C(C)C(C)NN1 | 273 ± 9 | -53 ± 3 |  |

Reactions of C=C(Cl)OC1=C(C(C)(C)C)N1

| product | barrier (kJ/mol) | reaction energy (kJ/mol) | kind |
|---|---|---|---|
| CC(C)(C)C#CNCC(=O)Cl | 114 ± 3 | -242 ± 3 |  |

Reactions of Nc1ccc(CO)cc1

| product | barrier (kJ/mol) | reaction energy (kJ/mol) | kind |
|---|---|---|---|
| N=C1C=CC(CO)=CC1 | 336 ± 3 | +111 ± 3 | hydrogen shift |
| NC1=CCC2(C=C1)CO2 | 346 ± 3 | +178 ± 3 |  |
| C=O.Nc1ccccc1 | 353 ± 3 | +82 ± 3 | loss of formaldehyde |
| OCC1=C[C@H]2N[C@H]2C=C1 | 377 ± 9 | +182 ± 3 |  |
| NC1=CC2OCC2=CC1 | 427 ± 3 | +211 ± 3 |  |

Reactions of C=CO.OCC(F)(F)F

| product | barrier (kJ/mol) | reaction energy (kJ/mol) | kind |
|---|---|---|---|
| CC=O.OCC(F)(F)F | 115 ± 3 | -39 ± 3 |  |
| CC(O)OCC(F)(F)F | 181 ± 3 | -95 ± 3 | addition |

Reactions of C=CC(=C)CCCC=S

| product | barrier (kJ/mol) | reaction energy (kJ/mol) | kind |
|---|---|---|---|
| C1=C2CCCC(C1)SC2 | 142 ± 3 | -33 ± 3 |  |
| C=C1CCC(C=S)CC1 | 318 ± 3 | -84 ± 3 |  |